Isomers by computed energy, kcal/mol (electronic energies, gas phase; best shapes found)

CCCC(=N)C1=NNC1=S < CCCC1=C2C(=S)NN2N1 < CCCC1=[NH+]N=C1C(=N)[S-] < CCCC1=C2C(S)=NN2N1 < CCCC1=NN2[NH2+]C([S-])=C12
0.0, 45.0 ± 0.7, 47.7 ± 2.1, 54.8 ± 0.7, 66.3 ± 0.8